Isomers, calculated energies in kJ/mol (gas phase, electronic energies; best shapes found; ±3 kJ/mol)

CO[Si](C)(C)/C=C/N(C)C < CN(C)/C=C/O[Si](C)(C)C < CN1CC(O[Si](C)(C)C)C1 < CN(C)C(C=O)[Si](C)(C)C < C[NH+](C)/C=[C-]/O[Si](C)(C)C
0, 3, 16, 87, 227

S=C1CC(NS)=C1Br < C/C(N[S-])=C(/Br)C#[S+] < C/C(=N/S)C(Br)=C=S < C=C(NS)C(Br)=C=S < C=C1N[SH+]C([S-])=C1Br
0, 11, 15, 43, 74